Calculated reactions (gas phase, electronic energies; relative to separate molecules; closed-shell steps only; machine-learned potential)

CS[C@@:1]1([Cl:2])[C@@H:3](N)[N:4]1C>>CS/[C:1]([CH:3](N)[Cl:2])=[N:4]\C
broken C1–Cl2, C3–N4; formed Cl2–C3
barrier 95 ± 2 kJ/mol

CS[C@@]1(Cl)[C@@H:1]([NH2:2])[N:3]1C>>CSC(Cl)([CH:1]=[NH:2])[NH:3]C
broken C1–N3, N2–H4; formed N3–H4
barrier 257 ± 2 kJ/mol

C[N:4]1[C@H](N)[C@:3]1(Cl)[S:2][CH3:1]>>C[N:4](C(N)[C:3](Cl)=[S:2])[CH3:1]
broken C1–S2, C3–N4; formed C1–N4
barrier 290 ± 2 kJ/mol

CN1[C@H](N)[C@@:3]1([S:2][CH3:1])[Cl:4]>>CN1C(N)[C:3]1=[S:2].[CH3:1][Cl:4]
broken C1–S2, C3–Cl4; formed C1–Cl4
barrier 338 ± 2 kJ/mol


C/C=N/C(C(C)=[C:2]=O)=[C:1]=S>>C/C=N/C1=C(C)[C:2](=O)[C:1]1=S
formed C1–C2
barrier 67 ± 3 kJ/mol

C/C=[N:1]/C(C([CH3:3])=[C:4]=O)=[C:2]=S>>C/C=[N+:1]1/C(=[CH:2]\[S-])C(=[CH2:3])[C:4]1=O
broken C3–H5; formed N1–C4, C2–H5
barrier 173 ± 9 kJ/mol

CC(C(=C=S)/N=[CH:1]/C)=[C:2]=O>>C/C(C(=C=S)[N+]#[C:1]C)=[CH:2]\[O-]
broken C1–H3; formed C2–H3
barrier 195 ± 9 kJ/mol

CC(=C=O)C(/N=C/[CH3:1])=[C:2]=S>>CC(=C=O)/C(=N/C=[CH2:1])[CH:2]=S
broken C1–H3; formed C2–H3
barrier 260 ± 3 kJ/mol

C/[CH:1]=N/[C:2](=C=S)[C:3](C)=C=[O:4]>>C[CH:1](N=[C:2]=C=S)[O:4]C#[C:3]C
broken C2–C3; formed C1–O4
barrier 281 ± 9 kJ/mol


C/[C:1](Cl)=C1/CC[CH2:2][S:3][CH2:4]1>>C[CH:1](Cl)C(CC[CH:2]=[S:3])=[CH2:4]
broken C2–H5, S3–C4; formed C1–H5
barrier 231 ± 3 kJ/mol

Cl/C(=C1\CCC[S:2][CH2:3]1)[CH3:1]>>ClC(C(CCC[SH:2])=[CH2:3])=[CH2:1]
broken C1–H4, S2–C3; formed S2–H4
barrier 261 ± 3 kJ/mol

C1CSC/C(=[C:2](\[CH3:1])[Cl:3])C1>>C1CSCC(=[C:2]=[CH2:1])C1.[ClH:3]
broken C1–H4, C2–Cl3; formed Cl3–H4
barrier 271 ± 3 kJ/mol


C[C@@H]1[C@@H]2N1[C:4]2=[CH2:3].NC(=[O:1])[OH:2]>>C[C@@H]1[C@@H]2N1[C@@:4]2([O:1]C(N)=[O:2])[CH3:3]
broken O2–H5; formed O1–C4, H5–C3
barrier 85 ± 3 kJ/mol

C[C@@H]1[C@@H]2N1[C:4]2=[CH2:3].OC([NH2:1])=[O:2]>>C[C@@H]1[C@@H]2N1[C@@H:4]2[CH2:3][O:2]C(O)=[NH:1]
broken N1–H5; formed O2–C3, H5–C4
barrier 257 ± 3 kJ/mol